Isomers by computed energy, kcal/mol (gas phase, no zero-point energy; best shapes found; ±0.6 kcal/mol)

CNC(=O)CC(N)=O  0
CNC(=O)CC(=N)O  14
CNC(=O)/C=C(\N)O  15
CN/C(O)=C\C(N)=O  15
C/N=C(/O)CC(N)=O  16